Computed barriers for different R in [R]c1ccc[nH]1 with hydrogen cyanide (addition) (electronic energies, gas phase; relative to separate molecules; lowest routes found; machine-learned potential, ±0.7 kcal/mol)

R = 2-hydroxyethyl: C#N.OCCc1ccc[nH]1 → N=CC1C=NC(CCO)=C1

barrier, reaction energy (kcal/mol)
R = fluoro, 45.2, 3.4
R = hydroxy, 46.0, 2.3
R = 2-thienyl, 47.3, 7.0
R = isopropenyl, 48.0, 7.2
R = 2-hydroxyethyl, 48.3, 7.5
R = mercapto, 48.3, 8.1
R = trifluoromethyl, 48.6, 9.9
R = allyl, 49.3, 7.5
R = H, 49.8, 8.9
R = ethynyl, 49.9, 10.6
R = silyl, 50.1, 11.8
R = benzyl, 50.7, 7.5
R = dimethylphosphino, 52.0, 9.1
R = acetyl, 53.1, 15.7
R = carboxy, 53.8, 15.8
R = formyl, 54.7, 15.6